[1,2] shift of a group, calculated (gas phase, no zero-point energy; closed-shell steps only; machine-learned potential, ±0.02 eV)

(reaction energy; eV)
CB(C)C(F)NN>>C[B-](C)(F)/C=[NH+]/N  -1.00
C=NC1(C#N)BOC1>>C=[N+]1BOC[C-]1C#N  -0.70
BC1CCO1>>[BH2-]1C=[O+]CC1  -0.58
CCC1CCN1ON>>CCC1CCN1[NH2+][O-]  +0.01
N/N=C\[N+](=O)[O-]>>N/N=C\ON=O  -0.07
OC1=C(Cl)CC1O>>O[C][C@]1(Cl)C[C@@H]1O  +1.82
C[C@@H]1C[C@@H](SS)C1>>CC1C[CH-][S+](S)C1  +0.89
CC(=O)/C=N/N>>[CH]N(N)C(C)=O  +1.74
COC1(OC)CCCS1>>CO[C-]1CCC[S+]1OC  +2.27